Calculated reaction energies (electronic energies, gas phase; reactants and products apart; machine-learned potential, ±0.8 kcal/mol)

reaction, reaction energy (kcal/mol)
C=[N+](C)[O-].C[Si](C)(Cl)CC(=O)O >> CCN(C)O[Si](C)(Cl)CC(=O)O  -44.9
C=[N+](C)[O-].C[Si](C)(Cl)CC(=O)O >> C[Si](C)(Cl)C=C=O.O.[CH]N(C)O  59.8
C=[N+](C)[O-].CS(=O)C[Si](C)(C)Cl >> CN(O)CC(S(C)=O)[Si](C)(C)Cl  -18.6
C=[N+](C)[O-].CS(=O)C[Si](C)(C)Cl >> CN(O)CC[Si](C)(Cl)CS(C)=O  -18.1
C=[N+](C)[O-].C[Si](C)(C)Cl >> CN(O)CC[Si](C)(C)Cl  -17.8
C=[N+](C)[O-].C[Si](C)(C)Cl >> C=NC.CO[Si](C)(C)Cl  -50.2
C=[N+](C)[O-].C[Si](C)(Cl)Cc1cccs1 >> CN1C[C@H]2SC(C[Si](C)(C)Cl)=C[C@H]2O1  -15.1